Calculated reactions, lowest barriers found (gas phase, electronic energies; relative to separate molecules; products in contact; machine-learned potential)

Reactions of C1=C(c2ccco2)C1.O=CO
→ O=COC1(c2ccco2)CC1: Ea = 102 ± 2 kJ/mol, ΔE -144 ± 2 kJ/mol  (addition)
→ O[C@H]1O[C@H]2C=COC2=C2C[C@H]21: Ea = 142 ± 2 kJ/mol, ΔE 27 ± 2 kJ/mol  ([4+2] cycloaddition)
→ O=COC1(C2=CC2)CC=CO1: Ea = 164 ± 2 kJ/mol, ΔE 28 ± 2 kJ/mol  (addition)
→ O=COC1CC=C(C2=CC2)O1: Ea = 165 ± 2 kJ/mol, ΔE -4 ± 2 kJ/mol  (addition)
→ O[C@H]1O[C@@H]2CC2=C2OC=C[C@@H]21: Ea = 178 ± 2 kJ/mol, ΔE 25 ± 2 kJ/mol  ([4+2] cycloaddition)
→ O=C(O)C1(C2=CC2)C=CCO1: Ea = 218 ± 2 kJ/mol, ΔE 4 ± 2 kJ/mol  (addition)

* * *

Reactions of CC([SiH3])[Cl+]CO
→ C=[OH+].CC([SiH3])Cl: Ea = 39 ± 2 kJ/mol, ΔE 0 ± 2 kJ/mol  (dissociation)
→ CC[SiH2][Cl+]CO: Ea = 87 ± 2 kJ/mol, ΔE -153 ± 2 kJ/mol

* * *

Reactions of C=CC=C.CC(=O)CC1=CC1
→ C=C[C@H](C)[C@H]1C/C1=C\C(C)=O: Ea = 132 ± 2 kJ/mol, ΔE -170 ± 2 kJ/mol  (addition)
→ C/C=C\CC(C(C)=O)C1=CC1: Ea = 164 ± 9 kJ/mol, ΔE -95 ± 2 kJ/mol  (addition)
→ C/C=C\CCC(=O)CC1=CC1: Ea = 220 ± 9 kJ/mol, ΔE -90 ± 2 kJ/mol  (addition)

* * *

Reactions of C1=CC1.Oc1ccccc1
→ OC1=C[C@H]2C=C[C@@H]1[C@H]1C[C@@H]21: Ea = 98 ± 2 kJ/mol, ΔE -90 ± 2 kJ/mol  ([4+2] cycloaddition)
→ O=C1C=CC=CC1C1CC1: Ea = 99 ± 2 kJ/mol, ΔE -135 ± 2 kJ/mol  (addition)
→ c1ccc(OC2CC2)cc1: Ea = 185 ± 2 kJ/mol, ΔE -173 ± 2 kJ/mol  (addition)
→ O[C@@H]1C=C[C@@H](C2=CC2)C=C1: Ea = 229 ± 2 kJ/mol, ΔE 49 ± 2 kJ/mol  (addition)
→ OC1(C2CC2)C=C=CC=C1: Ea = 369 ± 2 kJ/mol, ΔE 115 ± 2 kJ/mol  (addition)
→ OC1(C2=CC2)C=CC=CC1: Ea = 393 ± 9 kJ/mol, ΔE 43 ± 2 kJ/mol  (addition)